Loss of propene, calculated (gas phase, electronic energies; products apart; closed-shell steps only; from a machine-learned potential)

(reaction energy, barrier; kcal/mol)
C=C(C)C(C)(O)NC | C/N=C(\C)O.C=CC | 9.8 ± 0.6 | 94.0 ± 0.6
C=CCC(C)(C)C(C)F | C=C(C)C(C)F.C=CC | 23.4 ± 0.6 | 60.1 ± 0.6
C/C=C/C(=O)OCCC | C/C=C/C(=O)O.C=CC | 15.4 ± 0.4 | 54.1 ± 0.4
C=CCC(C)(C)C(C)F | C=CC.CC(C)=C(C)F | 21.1 ± 0.6 | 63.2 ± 0.6
CCCOC(N)=O | C=CC.NC(=O)O | 14.9 ± 0.5 | 52.0 ± 0.5
CNC(C)=C=NC(C)C | C=CC.CNC(C)C#N | -6.0 ± 0.6 | 36.9 ± 0.7
C=C(C)C(N)(O)CN | C=CC.NCC(N)=O | -0.7 ± 0.6 | 76.6 ± 0.6
C=CCC(C)(Br)NC | C=C(Br)NC.C=CC | 28.4 ± 0.6 | 67.6 ± 0.6
C=CCCC(C)COC | C=C(C)COC.C=CC | 21.6 ± 0.4 | 59.4 ± 0.4
C=C=C(CCC)C(C)(C)PC | C=CC.CC#CC(C)(C)PC | 20.3 ± 0.8 | 57.9 ± 0.8